Computed barriers and reaction energies (electronic energies, gas phase; products apart; closed-shell steps only; ±0.6 kcal/mol)

COC(=O)[C:3](C(=[CH2:1])[SH:2])=[O:4]>>COC(=O)[C:3]1([OH:4])C(=[S:2])[CH2:1]1
broken S2–H5; formed C1–C3, O4–H5
ΔE 24.2 kcal/mol, activation energy 37.4 kcal/mol

COC(=O)C(=O)C(=[CH2:1])[SH:2]>>COC(=O)C(=O)C([CH3:1])=[S:2]
broken S2–H3; formed C1–H3
ΔE -0.1 kcal/mol, activation energy 62.9 kcal/mol

CO/[N:1]=C(\Cl)C#C[OH:2]>>CO[NH:1]C(Cl)=C=C=[O:2]
broken O2–H3; formed N1–H3
ΔE -14.4 kcal/mol, activation energy 40.5 kcal/mol

CO/N=[C:1](/C#C[OH:3])[Cl:2]>>CON=[C:1]=C=C=[O:3].[ClH:2]
broken C1–Cl2, O3–H4; formed Cl2–H4
ΔE 3.4 kcal/mol, activation energy 46.2 kcal/mol

CO/N=[C:1](/C#[C:3]O)[Cl:2]>>CON=[C:1]=C=[C:3](O)[Cl:2]
broken C1–Cl2; formed Cl2–C3
ΔE 3.3 kcal/mol, activation energy 50.0 kcal/mol

CO/N=C(\Cl)[C:1]#C[OH:2]>>CO/N=C(\Cl)[CH:1]=C=[O:2]
broken O2–H3; formed C1–H3
ΔE -34.5 kcal/mol, activation energy 60.1 kcal/mol

C[C@@H]1NCC[O:3][C@@:2]1(CCl)[NH:1]C>>CC(NCC[OH:3])/[C:2](CCl)=[N:1]/C
broken N1–H4, C2–O3; formed O3–H4
ΔE 9.3 kcal/mol, activation energy 60.7 kcal/mol

CN[C@:1]1(CCl)[O:2]CCN[C@H:3]1C>>CN/[C:1](CCl)=[C:3](\C)NCC[OH:2]
broken C1–O2, C3–H4; formed O2–H4
ΔE 13.6 kcal/mol, activation energy 64.3 kcal/mol